Computed reactions, easiest found (electronic energies, gas phase; from a machine-learned potential, ±3 kJ/mol)

reaction, barrier, reaction energy (kJ/mol)
C=CC1(CC)C=C=CC=CS1>>C=C/C(=C\c1cccs1)CC,137,-199
C=CC1(CC)C=C=CC=CS1>>CC[C@]12C=C3C=C[C@H](C[C@H]31)S2,173,-62